Isomers by computed energy, kJ/mol (electronic energies, gas phase; best shapes found; ±3 kJ/mol)

C=NOC(=C=O)C1=CC1 < O/N=C/OC#CC1=CC1 < O=NCOC=C=C1C=C1 < O=NCOC#CC1=CC1
0, 94, 144, 165